Calculated reaction energies (gas phase, electronic energies; products apart; closed-shell steps only; ±0.6 kcal/mol)

reactant: CO[P:1]1[CH2:2]C(CN)C[NH:3]1
product: CO/[P:1]=[N:3]\CC(CN)[CH3:2]
bonds: broken P1-C2, N3-H4; formed C2-H4
reaction energy: 14 kcal/mol

reactant: COP1C[CH:1](CN)[CH2:2][NH:3]1
product: COP(C[C:1](CN)=[CH2:2])[NH2:3]
bonds: broken C1-H4, C2-N3; formed N3-H4
reaction energy: 10 kcal/mol

reactant: COP1C[CH:1](CN)[CH2:2][NH:3]1
product: COP(C[CH2:1]CN)[N:3]=[CH2:2]
bonds: broken C1-C2, N3-H4; formed C1-H4
reaction energy: 20 kcal/mol

reactant: COP1C[CH:1]([CH2:2][NH2:3])CN1
product: COP1C[CH2:1]CN1.[CH2:2]=[NH:3]
bonds: broken C1-C2, N3-H4; formed C1-H4
reaction energy: 23 kcal/mol

reactant: COP1NC[CH:2]([CH2:3][NH2:4])[CH2:1]1
product: COP1NC[CH:2]([NH2:4])[CH2:3][CH2:1]1
bonds: broken C1-C2, C3-N4; formed C1-C3, C2-N4
reaction energy: -4 kcal/mol